Calculated reactions, lowest barriers found (gas phase, no zero-point energy; products apart, ions in contact; closed-shell steps only; machine-learned potential)

reaction, reaction energy, barrier (kcal/mol)
CC[C@@H](CO)[C@H](C)Cl>>C/C=C(/CC)CO.Cl,19.4 ± 0.6,55.7 ± 0.6
CC[C@@H](CO)[C@H](C)Cl>>C=CC(CC)CO.Cl,21.1 ± 0.6,59.2 ± 0.6
CC[C@@H](CO)[C@H](C)Cl>>C=C(CC)C(C)Cl.O,10.6 ± 0.6,71.1 ± 0.6
CC[C@@H](CO)[C@H](C)Cl>>C=O.CCCC(C)Cl,18.1 ± 0.6,94.7 ± 0.6
COC(C)([O-])Cc1ccco1>>COC(C)=O.[CH2-]c1ccco1,15.6 ± 0.5,17.8 ± 0.4
COC(C)([O-])Cc1ccco1>>COC(C)(O)Cc1[c-]cco1,19.1 ± 0.5,20.1 ± 0.4
COC(C)([O-])Cc1ccco1>>COC(C)(O)[CH-]c1ccco1,15.6 ± 0.5,40.6 ± 0.5
COC(C)([O-])Cc1ccco1>>[CH2-]C(O)(Cc1ccco1)OC,35.1 ± 0.4,47.1 ± 0.4
COC(C)([O-])Cc1ccco1>>CO[C@@]1(C)CC2=C[CH-][C@H](O2)O1,50.3 ± 0.5,56.7 ± 0.6
COC(C)([O-])Cc1ccco1>>C=C(C)OC.[O-]c1ccco1,2.5 ± 0.5,57.0 ± 0.5
CCSC(=C=S)CC>>C/C=[S+]\C(=C\[S-])CC,20.4 ± 0.6,39.7 ± 0.6
CCSC(=C=S)CC>>CC=S.CCC#CS,36.0 ± 0.6,48.0 ± 0.6
CCSC(=C=S)CC>>C=C.CCC(=S)C=S,22.0 ± 0.6,52.3 ± 0.6
CCSC(=C=S)CC>>CC[C@@]12SCC[C@@H]1S2,-23.9 ± 0.6,53.4 ± 0.6
C#CC(C)(O)N(O)C(=C)N>>CC(O)=C=CC/C(N)=N\O,-24.2 ± 0.7,24.3 ± 0.7
C#CC(C)(O)N(O)C(=C)N>>C#CC(=C)O.C/C(N)=N/O,-3.8 ± 0.7,37.6 ± 0.8
C#CC(C)(O)N(O)C(=C)N>>C=C(N)N(O)C1(C)OC1=C,-1.9 ± 0.7,69.1 ± 0.7
NCCCC1=CCC=C=N1>>C1=C2CCC[NH2+]C(=CC1)[N-]2,12.6 ± 0.7,19.1 ± 0.7
NCCCC1=CCC=C=N1>>N/C=C/CC1=CCC=CN1,-45.2 ± 0.7,48.4 ± 0.8
NCCCC1=CCC=C=N1>>NCCCC1=N[C]CC=C1,12.3 ± 2.1,52.0 ± 2.2
NCCCC1=CCC=C=N1>>NCCCc1ccccn1,-71.3 ± 0.7,58.9 ± 0.7
NCCCC1=CCC=C=N1>>NCCCC1=NC#CCC1,22.8 ± 0.7,60.8 ± 0.7
C=C1POCC1(F)C(C)C>>CC(C)[C@@]1(F)COP2C[C@@H]21,-7.3 ± 0.7,52.4 ± 2.1
C=C1POCC1(F)C(C)C>>C=C1POC=C1C(C)C.F,6.4 ± 0.7,58.7 ± 0.7
C=C1POCC1(F)C(C)C>>C=C1POCC1=C(C)C.F,11.9 ± 0.7,62.0 ± 0.7
C=C1POCC1(F)C(C)C>>CC(=P)C(F)(C=O)C(C)C,16.5 ± 0.7,78.6 ± 0.7
CSC1=C(C)SC[Si]1(C)O>>C.CSC1=C(C)SC[Si]1=O,35.9 ± 0.7,63.0 ± 0.7
CSC1=C(C)SC[Si]1(C)O>>CS/C(C)=C1/[S+](C)[Si]1(C)[O-],37.9 ± 0.7,66.2 ± 0.7
CSC1=C(C)SC[Si]1(C)O>>C/[S+]=C1/[C@@H](C)SC[Si@]1(C)[O-],46.7 ± 0.7,66.8 ± 0.7
CSC1=C(C)SC[Si]1(C)O>>C.C=C1SC[Si](C)(O)C1=S,22.9 ± 0.7,67.3 ± 2.1
CSC1=C(C)SC[Si]1(C)O>>C=[Si](O)/C(SC)=C(/C)SC,53.8 ± 0.7,89.4 ± 0.7
C[C@@H]1CNN2S[C@@]12O>>CC1CN[N+]([S-])=C1O,-8.0 ± 0.6,21.7 ± 0.6
C[C@@H]1CNN2S[C@@]12O>>CC1CN[NH+]([S-])C1=O,3.2 ± 0.6,49.7 ± 0.6
C[C@@H]1CNN2S[C@@]12O>>CC1CNN=C(O)S1,-20.1 ± 0.6,49.9 ± 2.1
C[C@@H]1CNN2S[C@@]12O>>C[C@@H]1CN=N[C@@]1(O)S,-12.2 ± 0.6,53.5 ± 2.1
C[C@@H]1CNN2S[C@@]12O>>CC1CNN=C1SO,-3.0 ± 0.6,53.6 ± 2.1